Ring opening: 6 computed examples (gas phase, no zero-point energy)

(reaction energy, barrier; kJ/mol)
N#CN1C=CO1 | N#C/N=C\C=O | -255 ± 2 | 82 ± 9
C=C=N[C@@H]1C=N[C@H]1C | C=C=N/C=C/N=C/C | -48 ± 2 | 112 ± 2
CCC1NCS1 | CC/C=[NH+]\C[S-] | 73 ± 2 | 126 ± 2
OC1(OP)CC=N1 | C=C/N=C(\O)OP | -62 ± 2 | 143 ± 2
CC1=C(C(=O)C=O)CC1 | C=C(C)C(=C)C(=O)C=O | -11 ± 2 | 150 ± 2
CC1=CCC1(C=N)CO | C=C/C(C)=C(/C=N)CO | -29 ± 3 | 166 ± 3